Loss of carbon dioxide, calculated barrier (gas phase, electronic energies; closed-shell steps only)

barrier in kJ/mol
COCOC(=O)O>>COCO.O=C=O  181 ± 1
O=C(O)OCc1ccncc1>>O=C=O.OCc1ccncc1  183 ± 3
O=C(O)OCc1cccs1>>O=C=O.OCc1cccs1  187 ± 3
O=C(O)OCO>>O=C=O.OCO  188 ± 1
O=C(O)OCOC(F)(F)F>>O=C=O.OCOC(F)(F)F  197 ± 3
O=COc1ccccc1>>O=C=O.c1ccccc1  342 ± 2